Easiest calculated reactions found for O=C/C=C\CF, by partner (electronic energies, gas phase; relative to separate molecules; machine-learned potential, ±2 kJ/mol)

| partner | products | barrier (kJ/mol) | reaction energy (kJ/mol) |
|---|---|---|---|
| nitrone | CN1COC(/C=C\CF)O1 | 42 | -64 |
| hydroxyborane | OBO/C=C\CCF | 56 | -236 |
| methylamine | CNC(O)/C=C\CF | 110 | -45 |
| ammonia | NC(O)/C=C\CF | 143 | -28 |
| methanethiol | CSC(C=O)CCF | 187 | -104 |